Computed reactions, easiest found (gas phase, electronic energies; reactants and products apart; closed-shell steps only; machine-learned potential)

# N=CCS.P
  NC(P)CS   activation energy 153 ± 2 kJ/mol   ΔE = -77 ± 2 kJ/mol  (addition)
  P/N=C\CS.[H][H]   activation energy 286 ± 2 kJ/mol   ΔE = 51 ± 1 kJ/mol


# COc1ccc(CC(=N)CC(=O)O)cc1
  COc1ccc(CC(C)=N)cc1.O=C=O   activation energy 317 ± 4 kJ/mol   ΔE = -22 ± 4 kJ/mol  (loss of carbon dioxide)